Calculated start, saddle point and product (electronic energies, gas phase; from a machine-learned potential, ±3 kJ/mol)

C=C=C(Cl)OC(C)(C)CC → C=C(C)CC.C=CC(=O)Cl

Start (Å)
C 2.716 -0.984 2.650
C 1.969 -1.116 1.587
C 1.225 -1.236 0.518
Cl 0.640 -2.825 0.067
O 0.947 -0.231 -0.332
C -0.323 0.490 -0.186
C -0.081 1.752 -0.993
C -0.573 0.826 1.272
C -1.476 -0.340 -0.747
C -1.310 -0.773 -2.197
H 3.793 -1.071 2.592
H 2.278 -0.784 3.620
H 0.243 1.506 -2.000
H -0.997 2.340 -1.051
H 0.693 2.354 -0.520
H -1.446 1.473 1.342
H 0.283 1.350 1.697
H -0.764 -0.068 1.862
H -1.609 -1.218 -0.114
H -2.382 0.261 -0.639
H -0.381 -1.324 -2.331
H -2.133 -1.423 -2.490
H -1.304 0.079 -2.874

Saddle point (Å), 135 kJ/mol above the start
C 2.343 -1.069 2.726
C 1.477 -1.096 1.735
C 1.198 -1.465 0.438
Cl 0.469 -3.100 0.255
O 1.083 -0.667 -0.499
C -0.508 0.685 -0.149
C 0.211 1.751 -0.907
C -0.540 0.743 1.267
C -1.570 -0.118 -0.847
C -1.332 -0.429 -2.315
H 3.323 -1.522 2.633
H 2.105 -0.588 3.665
H 0.614 1.374 -1.842
H -0.497 2.554 -1.134
H 1.021 2.165 -0.312
H -1.446 0.359 1.729
H -0.177 1.665 1.709
H 0.293 -0.092 1.668
H -1.729 -1.040 -0.283
H -2.495 0.461 -0.742
H -0.412 -0.994 -2.441
H -2.159 -1.020 -2.706
H -1.266 0.481 -2.911

Product (Å), -90 kJ/mol from the start
C 2.362 -1.582 2.203
C 2.270 -0.697 1.211
C 2.070 -1.033 -0.207
Cl 1.891 -2.772 -0.568
O 2.027 -0.240 -1.093
C -1.112 0.994 0.082
C -0.419 2.027 -0.757
C -0.857 0.860 1.386
C -2.116 0.121 -0.619
C -1.493 -0.797 -1.669
H 2.288 -2.643 2.022
H 2.515 -1.246 3.219
H 0.179 1.559 -1.539
H -1.150 2.673 -1.246
H 0.242 2.647 -0.154
H -1.368 0.116 1.985
H -0.143 1.499 1.887
H 2.340 0.368 1.384
H -2.650 -0.478 0.120
H -2.857 0.765 -1.104
H -0.783 -1.484 -1.211
H -2.262 -1.388 -2.164
H -0.964 -0.231 -2.433

Bond lengths, start to saddle to product (Å; atoms in order): O5-C6 1.47, 2.12, 3.57; C8-H18 1.09, 1.25, 3.24; C2-H18 2.94, 1.55, 1.08


C[C@@H]1C[C@@H](CO)P(C)C1 → C=C1CC(C)CP1C.O (loss of water)

Start (Å)
C -1.651 -1.407 1.705
C -0.421 -0.850 1.007
C -0.586 0.605 0.576
C 0.641 0.980 -0.257
C 1.837 1.368 0.603
O 1.576 2.490 1.437
P 1.049 -0.528 -1.287
C -0.064 -0.202 -2.718
C -0.055 -1.626 -0.264
H -1.503 -2.446 1.998
H -2.517 -1.366 1.041
H -1.888 -0.834 2.602
H 0.423 -0.906 1.700
H -0.704 1.276 1.430
H -1.490 0.688 -0.036
H 0.428 1.810 -0.938
H 2.705 1.553 -0.036
H 2.103 0.559 1.283
H 1.419 3.249 0.871
H 0.392 0.542 -3.368
H -0.188 -1.120 -3.293
H -1.048 0.150 -2.404
H 0.434 -2.573 -0.037
H -0.962 -1.850 -0.833

Saddle point (Å), 285 kJ/mol above the start
C -1.684 -1.820 1.569
C -0.440 -1.148 1.010
C -0.584 0.369 0.848
C 0.639 0.834 0.078
C 1.715 1.467 0.777
O 1.415 3.094 0.106
P 1.046 -0.410 -1.190
C -0.091 0.079 -2.556
C -0.038 -1.694 -0.368
H -1.547 -2.898 1.655
H -2.536 -1.642 0.911
H -1.934 -1.432 2.557
H 0.397 -1.319 1.695
H -0.678 0.874 1.814
H -1.502 0.576 0.288
H 0.694 2.241 -0.361
H 2.733 1.307 0.444
H 1.610 1.720 1.825
H 2.115 3.334 -0.519
H 0.320 0.942 -3.077
H -0.172 -0.741 -3.270
H -1.087 0.327 -2.187
H 0.469 -2.654 -0.286
H -0.931 -1.843 -0.982

Product (Å), 25 kJ/mol from the start
C -1.784 -1.805 1.530
C -0.404 -1.353 1.084
C -0.215 0.164 1.155
C 1.084 0.470 0.456
C 1.922 1.459 0.781
O -0.773 2.898 -0.728
P 1.424 -0.779 -0.848
C 0.806 0.116 -2.337
C -0.094 -1.739 -0.367
H -1.882 -2.888 1.461
H -2.551 -1.354 0.899
H -1.980 -1.513 2.562
H 0.351 -1.815 1.729
H -0.225 0.541 2.178
H -1.039 0.644 0.615
H 0.085 2.557 -0.455
H 2.865 1.592 0.266
H 1.692 2.152 1.582
H -0.572 3.602 -1.344
H 1.529 0.880 -2.622
H 0.727 -0.595 -3.160
H -0.163 0.584 -2.167
H 0.059 -2.811 -0.479
H -0.931 -1.447 -1.008

Changing bonds at start, saddle and product (Å; atoms numbered as listed): C4-H16 1.09, 1.48, 2.49; C5-O6 1.42, 1.79, 3.41; O6-H16 2.72, 1.21, 0.96